Calculated reactions, lowest barriers found (gas phase, no zero-point energy; relative to separate molecules; from a machine-learned potential, ±1.1 kcal/mol)

Start: C/C=C1\NC1F.C=C(F)c1nc(=S)oo1

| product | barrier (kcal/mol) | reaction energy (kcal/mol) |
|---|---|---|
| C[C@H](C[C@@H](F)c1nc(=S)oo1)C1=N[C@H]1F | 23.6 | -32.4 |
| C[C@H](C[C@H](F)c1nc(=S)oo1)C1=N[C@H]1F | 23.8 | -33.8 |